Easiest reactions found, calculated (gas phase, no zero-point energy; reactants and products apart; closed-shell steps only; from a machine-learned potential)

From CCC(=O)/C(Cl)=C(/C)Cl
  CCC1=C(Cl)C(C)(Cl)O1   energy change 81 ± 3 kJ/mol, Ea = 213 ± 3 kJ/mol
  C=C(Cl)/C(Cl)=C(\O)CC   energy change 34 ± 3 kJ/mol, Ea = 267 ± 3 kJ/mol
  C=C.CC(Cl)C(Cl)=C=O   energy change 151 ± 3 kJ/mol, Ea = 275 ± 3 kJ/mol
  C/C=C(O)\C(Cl)=C(\C)Cl   energy change 37 ± 3 kJ/mol, Ea = 295 ± 3 kJ/mol
  C=C=C(Cl)C(=O)CC.Cl   energy change 119 ± 3 kJ/mol, Ea = 306 ± 3 kJ/mol
  C/C(Cl)=C(\Cl)C1(O)CC1   energy change 79 ± 3 kJ/mol, Ea = 336 ± 9 kJ/mol

---

From C=CN(O)S
  C/C=[N+](/O)[S-]   energy change -44 ± 2 kJ/mol, Ea = 121 ± 2 kJ/mol
  C/C=[N+](\[O-])S   energy change -14 ± 1 kJ/mol, Ea = 142 ± 2 kJ/mol
  C=CN=S.O   energy change -54 ± 8 kJ/mol, Ea = 180 ± 2 kJ/mol

---

From C=C[SiH](CCON)C(=C)O
  C=C(O)[SiH]1CCNOCC1   energy change -77 ± 3 kJ/mol, Ea = 206 ± 3 kJ/mol
  C=C1O[C@@H](C)[Si@@H]1CCON   energy change 36 ± 3 kJ/mol, Ea = 290 ± 3 kJ/mol

---

From C=C1C(=O)NOC1Cl
  C=C1C(O)=NOC1Cl   energy change 8 ± 2 kJ/mol, Ea = 223 ± 2 kJ/mol
  C=C1C([O-])=N[OH+]C1Cl   energy change 186 ± 2 kJ/mol, Ea = 240 ± 2 kJ/mol
  C=C(C=O)C(=O)NCl   energy change -57 ± 2 kJ/mol, Ea = 279 ± 9 kJ/mol

---

From N=C(SN)C1=NCC1
  C=NC(=C)C(=N)SN   energy change -4 ± 2 kJ/mol, Ea = 155 ± 2 kJ/mol
  CC/N=C1\NSC1=N   energy change -4 ± 2 kJ/mol, Ea = 377 ± 9 kJ/mol
  NS/C(N)=C1\CC=N1   energy change 39 ± 2 kJ/mol, Ea = 390 ± 2 kJ/mol

---

From C=C(S)C(C)(C)C
  CC(=S)C(C)(C)C   energy change -18 ± 2 kJ/mol, Ea = 225 ± 2 kJ/mol
  C.CC1(C)CC1=S   energy change 136 ± 2 kJ/mol, Ea = 323 ± 2 kJ/mol
  C#CC(C)(C)C.S   energy change 136 ± 2 kJ/mol, Ea = 339 ± 2 kJ/mol

---

From C=NC1CN=NS1
  C=NC=S.C=[N+]=[N-]   energy change 139 ± 2 kJ/mol, Ea = 158 ± 2 kJ/mol
  C=N.c1csnn1   energy change 6 ± 2 kJ/mol, Ea = 223 ± 2 kJ/mol
  S=NN1CC=NC1   energy change 18 ± 2 kJ/mol, Ea = 229 ± 2 kJ/mol
  SC1CN=NC=N1   energy change 20 ± 2 kJ/mol, Ea = 265 ± 9 kJ/mol

---

From C=C(Cl)CC=N.C=CC1SN1C
  CN1SC1CCC/C(Cl)=C\C=N   energy change -116 ± 4 kJ/mol, Ea = 130 ± 4 kJ/mol
  CN1S/C1=C\CCC(Cl)CC=N   energy change -73 ± 4 kJ/mol, Ea = 167 ± 4 kJ/mol

---

From COC(=N)N(C#N)C[SiH](C)C
  COC#N.C[SiH](C)CN=C=N   energy change 130 ± 3 kJ/mol, Ea = 233 ± 3 kJ/mol
  CO.C[SiH](C)CN(C#N)C#N   energy change 122 ± 3 kJ/mol, Ea = 299 ± 3 kJ/mol
  COC#N.C[SiH](C)CNC#N   energy change 118 ± 3 kJ/mol, Ea = 310 ± 3 kJ/mol
  CC[SiH](C)N(C#N)C(=N)OC   energy change -98 ± 3 kJ/mol, Ea = 322 ± 3 kJ/mol
  COC(=N)N=C=NC[SiH](C)C   energy change 17 ± 3 kJ/mol, Ea = 354 ± 9 kJ/mol
  COC(=N)N(C#N)[Si](C)(C)C   energy change -159 ± 3 kJ/mol, Ea = 386 ± 3 kJ/mol
  C.COC(=N)N(C#N)/C=[SiH]/C   energy change 202 ± 3 kJ/mol, Ea = 386 ± 3 kJ/mol

---

From C=NC(C)(CF)SCC
  C=NC(C)(F)CSCC   energy change -41 ± 3 kJ/mol, Ea = 205 ± 3 kJ/mol
  C=[N+](CC)C(C)([S-])CF   energy change 81 ± 3 kJ/mol, Ea = 263 ± 3 kJ/mol
  C=N.CCS/C(C)=C/F   energy change 79 ± 3 kJ/mol, Ea = 311 ± 3 kJ/mol
  CC1(CF)NCCCS1   energy change -75 ± 3 kJ/mol, Ea = 375 ± 3 kJ/mol

---

From C=C1OCCC1(F)OC#N
  O=C=NCC1=C(F)CCO1   energy change -67 ± 3 kJ/mol, Ea = 105 ± 3 kJ/mol
  N=C1C=C2OCCC2(F)O1   energy change -85 ± 3 kJ/mol, Ea = 345 ± 3 kJ/mol
  C#CC(F)(CCO)OC#N   energy change 134 ± 3 kJ/mol, Ea = 367 ± 3 kJ/mol

---

From C/C(=N/C=S)C1(N)CO1
  C/C(=N/C=S)C(=N)CO   energy change -44 ± 3 kJ/mol, Ea = 144 ± 3 kJ/mol
  C/C(N=C=S)=C(\N)CO   energy change -122 ± 3 kJ/mol, Ea = 150 ± 3 kJ/mol